Partners for NC(=O)CCCO: lowest calculated barriers found (electronic energies, gas phase; reactants and products apart; from a machine-learned potential)

1,3-butadiene: C=C[C@H](C)[C@@H](CCO)C(N)=O, barrier 227 ± 9 kJ/mol, ΔE -76 ± 3 kJ/mol
aniline: N.O=C(CCCO)Nc1ccccc1, barrier 208 ± 4 kJ/mol, ΔE 5 ± 4 kJ/mol
ammonia: NC(N)(O)CCCO, barrier 195 ± 2 kJ/mol, ΔE 19 ± 2 kJ/mol
hydrogen chloride: NC(O)(Cl)CCCO, barrier 72 ± 2 kJ/mol, ΔE 30 ± 2 kJ/mol
methanethiol: CSC(N)(O)CCCO, barrier 153 ± 3 kJ/mol, ΔE 28 ± 3 kJ/mol